Loss of ethanol, calculated barrier and reaction energy (electronic energies, gas phase; products apart; closed-shell steps only; machine-learned potential, ±2 kJ/mol)

barrier, reaction energy in kJ/mol
CCON(C#N)/C(C)=C(\S)Cl → C/C(=N/C#N)C(=S)Cl.CCO: 110, -112
CCOC(O)CCl → CCO.O=CCCl: 193, 73
CCOC(C)(F)P → CC(F)=P.CCO: 225, 87
CCOC(O)CCl → CCO.O/C=C/Cl: 312, 109
CCOC(C)(F)P → C=C(F)P.CCO: 313, 111
CC(C)(F)C(S)CCO → CC(C)(F)C=S.CCO: 334, 99
CCO/C(C)=C\CN → C=C=CCN.CCO: 340, 129
CNC(=O)CCO → CCO.CN=C=O: 373, 88
O=CCNC(=O)CCO → CCO.O=C=NCC=O: 376, 82
CC(=O)NCCCO → C=NC(C)=O.CCO: 441, 156
COCC(=O)NCCCO → C=NC(=O)COC.CCO: 443, 153
O=C1NC(=O)C(CCO)N1 → CCO.O=C1C=NC(=O)N1: 451, 151